Calculated reactions (gas phase, electronic energies; relative to separate molecules; closed-shell steps only; from a machine-learned potential)

Reactions of C[C@@H]1CCNN[C@H]1C

| product | barrier (kcal/mol) |
|---|---|
| CCC(C)CCN=N | 71 ± 2 |
| C[C@@H]1C[CH-]N[NH2+][C@H]1C | 74 ± 1 |
| C=CC(C)CCNN | 74 ± 1 |
| C[C-]1CCN[NH2+]C1C | 76 ± 1 |
| C.CC1C=NNCC1 | 91 ± 2 |

* * *

Reactions of CCC(C)/C=C\CN

| product | barrier (kcal/mol) |
|---|---|
| C=C/C=C(\C)CC.N | 56 ± 1 |
| C.CC/C=C/C=C/N | 78 ± 1 |
| CC[C@@H](C)C[C@@H]1CN1 | 80 ± 1 |

* * *

Reactions of COC[SH+]C(C)=O

| product | barrier (kcal/mol) |
|---|---|
| C[OH+]CSC(C)=O | 18 ± 1 |
| COC/[S+]=C(\C)O | 32 ± 1 |
| CO/C=[S+]/C(C)=O.[H][H] | 59 ± 1 |

* * *

Reactions of C/C=C1/[C@H]2C[C@@H]12.CC1=CN(S)C1

| product | barrier (kcal/mol) |
|---|---|
| C=C1CN(S)[C@H]1[C@H](C)[C@H]1[C@@H]2C[C@@H]21 | 37 ± 1 |

* * *

Reactions of NC1=CCC1F

| product | barrier (kcal/mol) |
|---|---|
| C=C/C(N)=C/F | 32 ± 1 |
| NC1=CC1CF | 85 ± 1 |
| N=C=CCCF | 98 ± 1 |

* * *

Reactions of C/N=C(/O)OC(C)Cl

| product | barrier (kcal/mol) |
|---|---|
| CNC(=O)OC(C)Cl | 40 ± 1 |